Calculated reactions, lowest barriers found (gas phase, no zero-point energy; relative to separate molecules; products apart, ions in contact; closed-shell steps only; from a machine-learned potential)

# C=N/C(N)=C\N.CC#CC(=O)Br

| product | barrier (kcal/mol) | reaction energy (kcal/mol) | kind |
|---|---|---|---|
| C=NC(=[NH2+])C(N)C(=O)C#CC.[Br-] | 13.4 ± 0.8 | 6.0 ± 0.9 | substitution at carbon |
| C=N[C@]1(N)C(C)=C(C(=O)Br)[C@@H]1N | 22.3 ± 0.8 | -33.1 ± 0.8 | [2+2] cycloaddition |
| C=NC(=N)[C@H](N)[C@@](O)(Br)C#CC | 24.2 ± 0.8 | -12.4 ± 0.9 | addition |

# C[C@@](F)(S)CO[C@@](C)(O)Cl

| product | barrier (kcal/mol) | reaction energy (kcal/mol) | kind |
|---|---|---|---|
| CC(=O)OCC(C)(F)S.Cl | 17.5 ± 0.7 | -4.9 ± 0.7 | loss of hydrogen chloride |
| C=C(O)OCC(C)(F)S.Cl | 32.3 ± 0.7 | 22.1 ± 0.7 | loss of hydrogen chloride |
| CC(=O)Cl.CC(F)(S)CO | 43.6 ± 0.7 | 4.8 ± 0.7 |  |
| C=C(F)COC(C)(O)Cl.S | 71.2 ± 0.8 | 24.9 ± 0.7 | loss of hydrogen sulfide |
| C/C(F)=C\OC(C)(O)Cl.S | 73.4 ± 0.7 | 22.9 ± 0.7 | loss of hydrogen sulfide |

# N[C@H]1C[C@H](O)O1

| product | barrier (kcal/mol) | reaction energy (kcal/mol) | kind |
|---|---|---|---|
| C=CN.O=CO | 34.5 ± 0.4 | -3.1 ± 0.4 | retro-[2+2] cycloaddition |
| NC(O)CC=O | 42.2 ± 0.4 | -11.4 ± 0.4 |  |
| C=CO.NC=O | 51.4 ± 0.4 | -0.6 ± 0.4 | retro-[2+2] cycloaddition |

# C#CC=S.CC(=N)C(Cl)Cl

| product | barrier (kcal/mol) | reaction energy (kcal/mol) | kind |
|---|---|---|---|
| CC1(C(Cl)Cl)NC=C=CS1 | 15.8 ± 0.7 | -16.0 ± 0.7 | [4+2] cycloaddition |
| CC(N/C=C/C=S)=C(Cl)Cl | 34.6 ± 0.7 | -42.2 ± 0.7 | addition |
| C#CCS/N=C(\C)C(Cl)Cl | 36.7 ± 0.7 | -17.1 ± 0.7 | addition |

# CO[Si@](C)(CO)[C@@H](C)O

| product | barrier (kcal/mol) | reaction energy (kcal/mol) | kind |
|---|---|---|---|
| CO[Si@](C)(O)C[C@@H](C)O | 65.2 ± 0.7 | -51.5 ± 0.6 |  |
| C=C[Si](C)(CO)OC.O | 68.4 ± 0.6 | 10.5 ± 0.6 | loss of water |
| C=O.C[C@@H](O)[Si@@H](C)CO | 77.3 ± 0.7 | 51.7 ± 0.6 | loss of formaldehyde |
| COC[Si@@](C)(O)[C@@H](C)O | 80.7 ± 0.7 | -4.6 ± 0.6 |  |

# C=C=CC(=O)CO

| product | barrier (kcal/mol) | reaction energy (kcal/mol) | kind |
|---|---|---|---|
| C=C1C=C([O-])C[OH+]1 | 36.0 ± 0.3 | 34.6 ± 0.4 | ring closure (ring of 5) |
| C#C/C=C(\O)CO | 46.0 ± 0.3 | 9.6 ± 0.3 | [1,5] hydrogen shift |
| CC1=CC(=O)CO1 | 51.0 ± 0.3 | -32.5 ± 0.3 |  |
| C=C=CC1(O)CO1 | 55.2 ± 0.3 | 23.4 ± 0.3 |  |
| C=CC1OCC1=O | 78.0 ± 0.3 | 3.7 ± 0.3 |  |
| C=C=CC=O.C=O | 106.2 ± 0.3 | 25.6 ± 0.3 | loss of formaldehyde |